Calculated start, saddle point and product (gas phase, electronic energies; from a machine-learned potential, ±0.6 kcal/mol)

C[C@@H]1CC[C@@H](C)C1=S → CC1=C(S)C(C)CC1

Reactant (Å):
C -1.073 0.812 -1.991
C -1.111 0.242 -0.571
C -0.439 1.174 0.447
C 1.033 0.751 0.414
C 0.975 -0.777 0.293
C 0.861 -1.467 1.654
C -0.289 -1.030 -0.507
S -0.700 -2.443 -1.181
H -1.481 0.092 -2.697
H -1.658 1.731 -2.040
H -0.050 1.042 -2.292
H -2.147 0.016 -0.318
H -0.586 2.225 0.202
H -0.853 1.005 1.442
H 1.591 1.077 1.290
H 1.520 1.174 -0.465
H 1.832 -1.190 -0.236
H 1.748 -1.265 2.252
H 0.758 -2.542 1.522
H -0.011 -1.108 2.204

Transition state (Å), 49 kcal/mol above it:
C 1.292 -1.408 1.750
C 0.465 -0.795 0.688
C -1.023 -0.922 0.592
C -1.357 -0.409 -0.820
C -0.180 0.498 -1.233
C -0.482 1.984 -1.095
C 0.967 0.072 -0.316
S 2.635 0.507 -0.633
H 2.269 -0.926 1.792
H 1.460 -2.460 1.502
H 0.799 -1.372 2.721
H 1.091 0.784 0.605
H -1.507 -0.333 1.378
H -1.329 -1.956 0.754
H -2.309 0.118 -0.854
H -1.426 -1.258 -1.500
H 0.132 0.295 -2.257
H 0.414 2.572 -1.291
H -1.260 2.287 -1.794
H -0.830 2.211 -0.084

Product (Å), at 0 kcal/mol:
C 1.137 -1.550 1.771
C 0.412 -0.867 0.664
C -1.054 -1.105 0.401
C -1.285 -0.446 -0.969
C -0.162 0.598 -1.118
C -0.604 1.995 -0.690
C 0.895 0.045 -0.190
S 2.569 0.577 -0.246
H 2.149 -1.165 1.885
H 1.198 -2.626 1.595
H 0.609 -1.410 2.716
H 2.325 1.767 -0.805
H -1.656 -0.642 1.189
H -1.307 -2.166 0.397
H -2.274 -0.001 -1.068
H -1.178 -1.199 -1.749
H 0.205 0.638 -2.145
H 0.225 2.703 -0.692
H -1.373 2.378 -1.360
H -1.013 1.964 0.321

Bond lengths, start to saddle to product (Å; atoms in order): C2-H12 1.09, 1.70, 3.57; S8-H12 2.98, 2.00, 1.34